Easiest reactions found, calculated (gas phase, electronic energies; relative to separate molecules; machine-learned potential, ±0.8 kcal/mol)

Reactant: C=C(N)/C=C\F.NC1=CCCP1
Product: NC1=C[C@@H](F)[C@@H]2CCP[C@]2(N)C1
Barrier: 20.3 kcal/mol
Reaction energy: -42.0 kcal/mol

Reactant: C=C(N)/C=C\F.NC1=CCCP1
Product: NC1=C[C@@H](F)[C@H]2CCP[C@@]2(N)C1
Barrier: 25.0 kcal/mol
Reaction energy: -40.8 kcal/mol

Reactant: C=C(N)/C=C\F.NC1=CCCP1
Product: NC1=C[C@@H](F)[C@]2(N)PCC[C@@H]2C1
Barrier: 27.6 kcal/mol
Reaction energy: -41.0 kcal/mol

Reactant: C=C(N)/C=C\F.NC1=CCCP1
Product: C=C(N)C[C@@H](F)[C@H]1CCP=C1N
Barrier: 28.8 kcal/mol
Reaction energy: -31.0 kcal/mol

Reactant: C=C(N)/C=C\F.NC1=CCCP1
Product: C=C(N)[C@@H](CF)[C@@H]1CCPC1=N
Barrier: 43.6 kcal/mol
Reaction energy: -24.5 kcal/mol

Reactant: C=C(N)/C=C\F.NC1=CCCP1
Product: C=C(N)CC(F)NC1=CCCP1
Barrier: 52.1 kcal/mol
Reaction energy: -25.2 kcal/mol